Isomers, calculated energies in kcal/mol (gas phase, electronic energies; best shapes found; machine-learned potential, ±0.6 kcal/mol)

CC/C=C(\C)C=O < C/C=C/C(C)=C\O < CC1=C[C@@H](C)[C@H]1O < CC/C=C1\CC1O
0, 8, 20, 36

---

C/C=C/C(F)/C=P/F < C[C@]12C[C@@H](F)[C@H]1P2F < CC(=C/PF)/C=C/F < CC1=C[C@@H](F)[C@H]1PF < CC12C=CC1[PH]2(F)F
0, 2, 3, 8, 13